Isomers, calculated energies in kJ/mol (electronic energies, gas phase; best shapes found; machine-learned potential, ±2 kJ/mol)

C=C(C)C(C)(CC)C(C)=O  0
C=C(C)C(C)(CC)C(=C)O  51
CC[C@]1(C)[C@]2(C)CC[C@]12O  108

---

C=C(OCS)C(C)O  0
C[C@H]1O[C@@]1(C)OCS  29
C[C@H]1C[C@@]1(O)OCS  29